Loss of hydrogen chloride, calculated (electronic energies, gas phase; products apart, ions in contact; closed-shell steps only; from a machine-learned potential, ±3 kJ/mol)

barrier, reaction energy in kJ/mol
C=C(S)C(C)(Cl)CCC → C=C(S)/C(C)=C\CC.Cl: 217, 74
C=C(OC(C)(C)Cl)C(=N)CC → C=C(C)OC(=C)C(=N)CC.Cl: 165, 90
CC(C)CC(C)(N)Cl → CC(=N)CC(C)C.Cl: 81, 65
CS[C@@H](CO)[C@H](Cl)Br → CS/C(=C\Br)CO.Cl: 249, 61
CC(CCl)C(=O)[O-] → C=C(C)C(=O)[O-].Cl: 189, 57
CC/C(C)=C/C(Cl)(Br)OC → CCC(C)=C=C(Br)OC.Cl: 193, 126